Isomers, calculated energies in kcal/mol (gas phase, electronic energies; best shapes found; from a machine-learned potential, ±0.5 kcal/mol)

CB(S)C(C)=C=O  0.0
CB1SOC=C1C  7.5
CC#COB(C)S  15.0
CC1B(S)CC1=O  16.1
CB(S)C1CC1=O  29.0
CC(=O)/C(C)=B/S  30.8